Loss of hydrogen fluoride, calculated (electronic energies, gas phase; products apart; closed-shell steps only; ±0.6 kcal/mol)

barrier, reaction energy in kcal/mol
COC(N)=C=NC(F)CF | C=C(F)N=C=C(N)OC.F | 69.7 | 9.5
NC(Br)/N=C\F | F.[C-]#[N+]C(N)Br | 54.1 | 24.0
C=C(N)C(N)(F)CO | C=C(N)C(=N)CO.F | 43.9 | 13.7
C=C(OC)[C@H]1CC[C@@]1(F)Cl | C=C(OC)C1=C(Cl)CC1.F | 65.7 | 14.3
CC[C@H]1SCC(=S)C[C@@H]1F | CCC1=CCC(=S)CS1.F | 62.0 | 10.4
CC1=C(C)C(C)(F)CS1 | C=C1CSC(C)=C1C.F | 46.8 | 13.0
C=C(C)C(C)(F)P | C=C(C)C(=C)P.F | 58.8 | 11.1
FCC1COCCO1 | C1O[C@H]2CO[C@@H]1C2.F | 92.1 | 1.3
O=NOCC(F)F | F.O=NO/C=C/F | 72.2 | 23.0
O=NOCC(F)(F)F | F.O=NOC=C(F)F | 78.8 | 34.6
COC(C)(C)C(C)(F)CN | COC(C)(C)/C(C)=C/N.F | 58.1 | 12.5
C[C@H](CN)SC[C@H](N)F | CC(CN)SCC=N.F | 47.1 | 17.4
CC[C@](C)(F)[C@@](C)(O)OC | C=C(CC)C(C)(O)OC.F | 54.8 | 17.2
C=C(C)C(C)(F)P | C=C(C)C(C)=P.F | 52.0 | 7.2
NOC(O)(F)CO | F.NO/C(O)=C/O | 50.0 | 30.6